Calculated start, saddle point and product (gas phase, no zero-point energy; from a machine-learned potential, ±2 kJ/mol)

C=C([O-])SC → [CH2-]SC(C)=O ([1,4] hydrogen shift)

10
reactant, positions in Å
C -0.40 -1.43 0.33
C 0.82 -0.94 0.74
O 1.73 -1.46 1.41
S 1.26 0.81 0.24
C -0.17 1.44 -0.67
H -0.66 -2.44 0.60
H -1.09 -0.85 -0.27
H -0.36 0.84 -1.56
H 0.06 2.46 -0.96
H -1.06 1.43 -0.04

10
transition state, 140 kJ/mol above the reactant
C -0.54 -1.07 0.26
C 0.86 -0.81 0.59
O 1.63 -1.46 1.29
S 1.41 0.79 -0.07
C -0.16 1.44 -0.59
H -0.99 -1.77 0.96
H -0.68 -1.38 -0.77
H -0.27 1.42 -1.68
H -0.30 2.45 -0.20
H -0.83 0.25 0.02

10
product, 81 kJ/mol relative to the reactant
C -0.64 -1.11 0.36
C 0.81 -0.73 0.54
O 1.60 -1.50 1.07
S 1.35 0.83 -0.08
C -0.04 1.65 -0.78
H -0.92 -1.77 1.17
H -0.75 -1.65 -0.59
H 0.11 1.75 -1.86
H -0.14 2.62 -0.31
H -1.25 -0.22 0.29

Changing bonds at start, saddle and product (Å; atoms numbered as listed): C5-H10 1.09, 1.49, 2.47; C1-H10 2.96, 1.37, 1.09


C=NCN(C)CON=C → C=NC.C=NCON=C

20
reactant, positions in Å
C -0.92 3.12 0.31
N -0.11 2.16 0.19
C -0.57 0.85 0.63
N -0.35 -0.18 -0.36
C -1.05 0.06 -1.60
C 1.05 -0.48 -0.54
O 1.57 -1.21 0.55
N 1.15 -2.53 0.45
C 1.47 -3.19 1.48
H -1.93 3.00 0.72
H -0.63 4.12 -0.01
H -1.64 0.87 0.88
H -0.01 0.58 1.52
H -2.11 0.23 -1.39
H -0.97 -0.82 -2.23
H -0.67 0.93 -2.16
H 1.16 -1.06 -1.46
H 1.67 0.42 -0.59
H 1.99 -2.73 2.32
H 1.22 -4.24 1.49

20
transition state, 181 kJ/mol above the reactant
C -0.92 2.57 -0.39
N -0.08 1.98 0.54
C -0.59 0.75 0.93
N -0.32 -0.13 -0.30
C -1.11 0.08 -1.35
C 1.09 -0.40 -0.55
O 1.64 -1.15 0.50
N 1.14 -2.46 0.45
C 1.50 -3.10 1.48
H -1.98 2.66 -0.10
H -0.53 3.51 -0.78
H -1.68 0.68 1.09
H -0.05 0.30 1.76
H -2.17 0.13 -1.17
H -0.74 -0.14 -2.34
H -1.00 1.83 -1.31
H 1.16 -0.95 -1.49
H 1.66 0.52 -0.57
H 2.10 -2.65 2.26
H 1.19 -4.14 1.53

20
product, 64 kJ/mol relative to the reactant
C -0.66 2.99 -0.26
N 0.22 2.47 0.77
C -0.33 1.86 1.73
N -0.68 -0.55 -0.45
C -1.32 -0.78 -1.52
C 0.77 -0.59 -0.58
O 1.32 -1.46 0.38
N 1.07 -2.78 -0.03
C 1.45 -3.60 0.87
H -1.72 2.81 -0.04
H -0.49 4.06 -0.37
H -1.41 1.72 1.81
H 0.29 1.44 2.52
H -2.41 -0.75 -1.50
H -0.84 -1.01 -2.47
H -0.41 2.52 -1.21
H 1.09 -0.89 -1.58
H 1.16 0.39 -0.32
H 1.89 -3.28 1.80
H 1.32 -4.65 0.64

Changing bonds at start, saddle and product (Å; atoms numbered as listed): C3-N4 1.44, 1.54, 3.28; C5-H16 1.10, 1.75, 3.44; C1-H16 3.31, 1.19, 1.09


N/C(O)=C(\Cl)CO → C=C(Cl)C(N)=O.O (loss of water)

13
reactant, positions in Å
N -0.83 -1.34 1.57
C -0.35 -0.33 0.77
O -0.68 0.89 1.25
C 0.42 -0.48 -0.33
Cl 0.77 -2.08 -0.90
C 1.06 0.66 -1.05
O 0.15 1.77 -1.21
H -1.71 -1.12 2.01
H -0.79 -2.25 1.16
H -0.47 1.54 0.55
H 1.89 1.08 -0.49
H 1.43 0.32 -2.01
H -0.57 1.47 -1.77

13
transition state, 98 kJ/mol above the reactant
N -0.82 -1.31 1.54
C -0.27 -0.33 0.80
O -0.58 0.89 1.07
C 0.58 -0.57 -0.29
Cl 0.52 -2.10 -1.13
C 1.16 0.57 -0.88
O -0.12 1.77 -1.13
H -1.58 -1.08 2.15
H -0.65 -2.27 1.29
H -0.44 1.51 -0.06
H 1.67 1.25 -0.23
H 1.62 0.45 -1.85
H -0.76 1.35 -1.72

13
product, -64 kJ/mol relative to the reactant
N -0.85 -1.69 1.28
C -0.42 -0.65 0.54
O -0.86 0.48 0.69
C 0.63 -0.95 -0.48
Cl 1.17 -2.60 -0.63
C 1.16 0.00 -1.25
O -0.02 2.98 -0.31
H -1.56 -1.51 1.97
H -0.49 -2.61 1.15
H -0.44 2.22 0.11
H 0.82 1.03 -1.15
H 1.92 -0.23 -1.98
H -0.71 3.64 -0.39

Bond lengths, start to saddle to product (Å; atoms in order): O3-H10 0.97, 1.30, 1.88; C6-O7 1.44, 1.77, 3.34; O7-H10 1.88, 1.15, 0.97